Addition: 25 computed examples (electronic energies, gas phase; relative to separate molecules; closed-shell steps only; from a machine-learned potential)

barrier, reaction energy in kJ/mol
C=CN(C)C.CC(=O)OCS>>CC(=O)O[C@@H](S)[C@H](C)N(C)C  235 ± 3  -77 ± 3
C=C/C(C)=C\Cl.CS/C=C(\C)N>>C=C(N)C(CC/C(C)=C\Cl)SC  135 ± 4  -90 ± 4
C=C/C=C\OC.SCCCl>>CO/C=C\[C@@H](C)[C@@H](Cl)CS  378 ± 3  -91 ± 3
C=CN(C)C.FC(F)CS>>CN(C)CCSCC(F)F  255 ± 3  -67 ± 3
O=CO.SCc1cccs1>>O=COC1C=C(CS)SC1  163 ± 3  15 ± 3
C=CO.CS(=O)CS>>[CH2-][S+](CS)OC(C)O  220 ± 3  24 ± 2
CC(=O)NCS.N>>CC(N)(O)NCS  182 ± 2  28 ± 2
C=CC(=C)OC.C=CCCS>>C=CCCSC(C)(C=C)OC  158 ± 3  -71 ± 3
C=CC(=C)C.C=CCCS>>C=CCCSCC=C(C)C  145 ± 3  -82 ± 3
BO.CCCS>>CCC(S)[BH2-][OH2+]  223 ± 2  58 ± 2
C=C/C=C/OC.CC(=O)NCS>>C=CCC(OC)N(CS)C(C)=O  254 ± 4  -60 ± 4
NC(O)=C=O.O=C=C1CC1O>>N=C(O)C(=O)C(=O)[C@@H]1C[C@@H]1O  83 ± 3  -273 ± 3
Cl.SCOc1ccccc1>>SCO[C@@H]1C=CC=C[C@H]1Cl  233 ± 3  81 ± 3
C1=CCC=C1.FC(F)(F)c1ccc(CS)cc1>>FC(F)(F)c1ccc(CSC2C=CCC2)cc1  131 ± 5  -83 ± 5
C/C=N/P(C)Br.Nc1noc(=O)o1>>CC(NP(C)Br)n1oc(=O)oc1=N  86 ± 4  -52 ± 4
CCCS.CN=[N+]=[N-]>>CCCS[N+](=[N-])NC  163 ± 3  56 ± 2
CN(C)CS.c1ccoc1>>CN(C)CSC1C=CCO1  163 ± 3  -9 ± 3
C=CO.[N-]=[N+]=NCF>>[NH-]/[N+](CC=O)=N\CF  173 ± 2  -3 ± 2
CC#CCS.Cl>>C/C=C(/Cl)CS  158 ± 2  -122 ± 2
NC(=O)CS.P>>NC(O)(P)CS  205 ± 2  20 ± 2
[N-]=[N+]=NCc1ccc(Cl)cc1.[SiH4]>>[N-]=[N+]=NCC1=CCC(Cl)=CC1[SiH3]  200 ± 4  5 ± 4
C1=CCC=C1.SCC1CC1>>S[C@@H](C1CC1)[C@H]1C=CCC1  219 ± 3  -83 ± 3
CC(S)C#CS.O=Nc1n[nH]o[nH]o1>>CC(S)C(=C=S)N(O)c1n[nH]o[nH]o1  44 ± 4  -166 ± 4
C=COC.CC(C)(C)CS>>COCCSCC(C)(C)C  248 ± 9  -74 ± 3
C#[N+][O-].CC(=O)CCS>>CC(=O)CCS/C=N\O  66 ± 3  -139 ± 3